Computed reactions and barriers (gas phase, no zero-point energy; products apart; from a machine-learned potential, ±2 kJ/mol)

C[C:1]12C=CCC[BH-:3]1[SH+:2]2>>C[CH:1]1C=CCC[B:3]1[SH:2]
broken C1–S2, B3–H4; formed C1–H4
activation energy 86 kJ/mol; reaction energy -102 kJ/mol

C[C:1]12C=C[CH2:4]C[BH-:3]1[SH+:2]2>>C[C:1]1=CC=[CH:4]C[BH:3]1.[SH2:2]
broken C1–S2, S2–B3, C4–H5; formed S2–H5
activation energy 119 kJ/mol; reaction energy 61 kJ/mol

C[C:1]12C=CCC[BH-:3]1[SH+:2]2>>C[CH:1]1C=CCC[BH:3][S:2]1
broken C1–B3, S2–H4, B3–H5; formed C1–H5, B3–H4
activation energy 151 kJ/mol; reaction energy -59 kJ/mol